Calculated reactions, lowest barriers found (gas phase, no zero-point energy; products apart; machine-learned potential, ±0.7 kcal/mol)

**C=N/C=C/C(C)(CN)SC**
  CS[C@@](C)(CN)[C@H]1C=NC1   Ea = 42 kcal/mol, reaction energy 8 kcal/mol
  C=NC/C=C(\C)CN.C=S   Ea = 46 kcal/mol, reaction energy 32 kcal/mol
  C=N.C=NC/C=C(\C)SC   Ea = 54 kcal/mol, reaction energy 28 kcal/mol
  C=NC[C@@H]1NC[C@@]1(C)SC   Ea = 73 kcal/mol, reaction energy 12 kcal/mol